Substituent effects on [R]C=CC(=O)OC with hydroxylamine, computed (gas phase, no zero-point energy; reactants and products apart; closed-shell steps only; lowest routes found; machine-learned potential, ±0.7 kcal/mol)

R = hydroxy: COC(=O)/C=C/O.NO → CO.NOC(=O)/C=C/O

barrier, reaction energy (kcal/mol)
R = ethyl, 42.6, 2.2
R = hydroxy, 43.9, 2.2
R = methylsulfonyl, 47.8, 2.7
R = chloro, 49.2, 2.6
R = vinyl, 49.8, 2.2